Calculated reactions, lowest barriers found (electronic energies, gas phase; products apart; closed-shell steps only)

From C=C(C)/C(=C\N)ONCS
1. CC(C)=C(C=N)ONCS; activation energy 29 ± 1 kcal/mol   ΔE -4 ± 1 kcal/mol  ([1,5] hydrogen shift)
2. C=NO/C(=C/N)C(=C)C.S; activation energy 51 ± 1 kcal/mol   ΔE 11 ± 1 kcal/mol  (loss of hydrogen sulfide)

From NCNC(O)OCN
1. NCNC=O.NCO; activation energy 35 ± 1 kcal/mol   ΔE -3 ± 1 kcal/mol
2. NCN.NCOC=O; activation energy 40 ± 1 kcal/mol   ΔE -1 ± 1 kcal/mol
3. NC/N=C\OCN.O; activation energy 52 ± 1 kcal/mol   ΔE 13 ± 1 kcal/mol  (loss of water)
4. NC/N=C\O.NCO; activation energy 52 ± 1 kcal/mol   ΔE 9 ± 1 kcal/mol
5. C=N.NCNC(O)O; activation energy 52 ± 1 kcal/mol   ΔE 18 ± 1 kcal/mol
6. NC/N=C/OCN.O; activation energy 55 ± 1 kcal/mol   ΔE 8 ± 1 kcal/mol  (loss of water)
7. C=N.NCOC(N)O; activation energy 61 ± 1 kcal/mol   ΔE 18 ± 1 kcal/mol

From CNCC(C)(C)OC
1. CNC=C(C)C.CO; activation energy 68 ± 1 kcal/mol   ΔE 15 ± 1 kcal/mol  (loss of methanol)
2. C=C(C)CNC.CO; activation energy 69 ± 1 kcal/mol   ΔE 19 ± 1 kcal/mol  (loss of methanol)
3. C=O.CNCC(C)C; activation energy 90 ± 2 kcal/mol   ΔE 13 ± 1 kcal/mol  (loss of formaldehyde)
4. C/N=C\C(C)(C)OC.[H][H]; activation energy 101 ± 2 kcal/mol   ΔE 34 ± 1 kcal/mol  (loss of hydrogen)
5. C=NC.COC(C)C; activation energy 108 ± 1 kcal/mol   ΔE 21 ± 1 kcal/mol